Isomers by computed energy, kJ/mol (electronic energies, gas phase; best shapes found; machine-learned potential, ±3 kJ/mol)

| isomer | energy |
|---|---|
| C=C=CC#CC(=O)C=C=S | 0 |
| C=C=CC#CC1=CC(=S)O1 | 77 |
| C=C1C=C=C=C2OC(=S)C12 | 158 |